Computed activation energies (gas phase, electronic energies; relative to separate molecules; closed-shell steps only; machine-learned potential)

Reactions of CO[C@](O)(CCO)[C@H](F)S
1. CO.O=C(CCO)C(F)S; barrier 49 ± 1 kcal/mol
2. COC(O)(C=S)CCO.F; barrier 51 ± 1 kcal/mol
3. CO.OCC/C(O)=C(/F)S; barrier 69 ± 1 kcal/mol
4. CO.OC/C=C(/O)C(F)S; barrier 71 ± 1 kcal/mol
5. C=C[C@@](O)(OC)[C@H](F)S.O; barrier 72 ± 1 kcal/mol
6. CO/C(=C/CO)C(F)S.O; barrier 72 ± 1 kcal/mol
7. CO/C(CCO)=C(/F)S.O; barrier 74 ± 1 kcal/mol


Reactions of C=COC.COc1ccc(/C=C\C#N)cc1
1. COc1ccc([C@H]2C=C=N[C@H](OC)C2)cc1; barrier 40 ± 1 kcal/mol


Reactions of CS.CS(=O)/C=C/C#N
1. CSC(=N)/C=C/S(C)=O; barrier 50 ± 1 kcal/mol
2. C[S+](O)[CH-]C(C#N)CS; barrier 66 ± 1 kcal/mol


Reactions of N#C/C=C\F.c1ccncc1
1. N#C[C@H]1[C@@H]2C=C[C@@H](N=C2)[C@H]1F; barrier 33 ± 1 kcal/mol
2. F/C=C\C1=NC2C=CN1C=C2; barrier 55 ± 1 kcal/mol
3. F[C@H]1C=C=N[C@H]2C=CN=C[C@@H]12; barrier 59 ± 1 kcal/mol
4. F[C@H]1C=C=N[C@H]2C=CC=N[C@@H]12; barrier 59 ± 1 kcal/mol
5. F[C@H]1C=C=N[C@@H]2C=NC=C[C@H]12; barrier 60 ± 1 kcal/mol
6. F[C@H]1C=C=N[C@@H]2N=CC=C[C@@H]21; barrier 60 ± 1 kcal/mol
7. F[C@H]1C=C=N[C@H]2N=CC=C[C@H]21; barrier 61 ± 1 kcal/mol
8. F[C@H]1C=C=N[C@H]2C=NC=C[C@@H]12; barrier 62 ± 1 kcal/mol
9. FC=C=C=NC1C=NC=CC1; barrier 75 ± 1 kcal/mol


Reactions of CC#CC(OC(C)=O)c1ccccc1
1. CC(=O)OC(C)=C=Cc1ccccc1; barrier 42 ± 1 kcal/mol


Reactions of CC(=[NH2+])[BH-]1CCC(C)S1
1. C[C@H]1CCB([C@@H](C)N)S1; barrier 9 ± 1 kcal/mol


Reactions of CC(C)(C)C(N)NCCl
1. C=[NH+]C(N)C(C)(C)C.[Cl-]; barrier 25 ± 1 kcal/mol
2. CC(C)(C)C=N.NCCl; barrier 62 ± 1 kcal/mol
3. CC(C)C.N/C=N\CCl; barrier 92 ± 1 kcal/mol
4. CC(C)(C)C(=N)N.CCl; barrier 92 ± 2 kcal/mol
5. CC(C)C.N=CNCCl; barrier 101 ± 1 kcal/mol


Reactions of CC(=O)C(O)P.COC(O)N=N
1. CO[C@H](O)NNP[C@@H](O)C(C)=O; barrier 34 ± 2 kcal/mol
2. CO/C(O)=N/N[C@](C)(O)[C@H](O)P; barrier 37 ± 1 kcal/mol
3. CO[C@H](N=N)O[C@](C)(O)[C@@H](O)P; barrier 40 ± 1 kcal/mol


Reactions of C=CC=C.CO/C=C/C#N
1. CO[C@H]1CC=CC[C@@H]1C#N; barrier 25 ± 1 kcal/mol


Reactions of C[C@H]1C[C@]2(CCO2)O1
1. C=C1CC(C)O1.C=O; barrier 50 ± 1 kcal/mol
2. C=C1CCO1.CC=O; barrier 51 ± 1 kcal/mol
3. C=CC.O=C1CCO1; barrier 52 ± 1 kcal/mol
4. C=C.CC1CC(=O)O1; barrier 54 ± 1 kcal/mol


Reactions of CC1=COCNN1CF
1. C/C(C=O)=N\CF.C=N; barrier 44 ± 1 kcal/mol
2. C=NN(CF)/C(C)=C\O; barrier 57 ± 1 kcal/mol
3. C=NN(CF)C(C)C=O; barrier 59 ± 1 kcal/mol
4. C/C(COC=N)=N\CF; barrier 67 ± 1 kcal/mol
5. CC1=COC[NH2+]N1[CH-]F; barrier 82 ± 1 kcal/mol
6. C=C1[CH-]OCN[NH+]1CF; barrier 85 ± 1 kcal/mol


Reactions of CC1(C)[C@H]2CC[C@]1(Cl)OC2
1. CC1(C)C(Cl)=CCC1CO; barrier 69 ± 1 kcal/mol
2. CC(C)C1CC=C(Cl)OC1; barrier 117 ± 1 kcal/mol